Calculated reactions, lowest barriers found (gas phase, no zero-point energy; products apart; closed-shell steps only; ±3 kJ/mol)

**C=C(/C=C/OC(C)=O)CCl**
* C=C(CCl)CC=O.C=C=O, Ea = 274 kJ/mol; energy change 130 kJ/mol  (loss of ketene)
* C=C(/C=C/OC(=C)O)CCl, Ea = 324 kJ/mol; energy change 105 kJ/mol  ([1,3] hydrogen shift)